Calculated reactions (gas phase, electronic energies; relative to separate molecules; closed-shell steps only; from a machine-learned potential)

CPOC(C)(Br)C(=O)N=O

| product | barrier (eV) |
|---|---|
| CP1OC(C)(Br)C([O-])=N[OH+]1 | 1.23 ± 0.09 |
| Br.C=C(OPC)C(=O)N=O | 1.92 ± 0.09 |

CC(=O)[NH+]=C=NCC(C)C

| product | barrier (eV) |
|---|---|
| CC(=[OH+])N=C=NCC(C)C | 1.65 ± 0.03 |
| CC(=O)NC#N.C[C+](C)C | 1.75 ± 0.03 |
| C.C/C=C/N=C=[NH+]C(C)=O | 3.87 ± 0.03 |

CC(C)C(F)/C(F)=C\O

| product | barrier (eV) |
|---|---|
| CC(C)/C=C(/F)C=O.F | 1.53 ± 0.03 |
| CCC.O=C/C(F)=C/F | 3.21 ± 0.03 |

O[C@H]1C[C@]12CO[C@@H]2S

| product | barrier (eV) |
|---|---|
| OC[C@@]1(C=S)C[C@@H]1O | 1.62 ± 0.02 |

CN(S)CC=C=C=C=N

| product | barrier (eV) |
|---|---|
| C[N+]1([S-])CC=C1C=C=N | 1.19 ± 0.03 |
| C=CC#CC(=N)N(C)S | 2.18 ± 0.03 |

O=C(F)OCC1CN1

| product | barrier (eV) |
|---|---|
| O[C@]1(F)OC[C@H]2CN21 | 1.95 ± 0.03 |
| C=C1CN1.O=C(O)F | 2.56 ± 0.02 |
| O=C(F)NCC1CO1 | 2.83 ± 0.02 |
| NC/C=C/OC(=O)F | 2.96 ± 0.02 |

C=CN(C)C(C)(C)C(S)CC

| product | barrier (eV) |
|---|---|
| C=CN(C)C(C)C.CCC=S | 3.14 ± 0.03 |
| C=CN(C)C(C)(C)/C=C\C.S | 3.15 ± 0.04 |
| CCC1SCCN(C)C1(C)C | 3.54 ± 0.03 |
| C=CN(C)C(=C)C.CCCS | 3.65 ± 0.03 |

C/C=C\C1=C(O)B(C)CS1

| product | barrier (eV) |
|---|---|
| CC/C=C1/SCB(C)C1=O | 1.50 ± 0.03 |
| CC/C=C1\SCB(C)C1=O | 2.70 ± 0.03 |

FC12CNP(S1)S2

| product | barrier (eV) |
|---|---|
| FC(=S)CNP=S | 0.96 ± 0.02 |

C#CC(=O)CF.C/C(=C\N)CN

| product | barrier (eV) |
|---|---|
| C=C(C(=O)CF)C(C)(C=N)CN | 1.20 ± 0.04 |

CNC(C)(C)C(C)=C=O

| product | barrier (eV) |
|---|---|
| C=[NH+]C(C)(C)/C(C)=C/[O-] | 1.88 ± 0.03 |
| C=C(C)NC.CC#CO | 2.34 ± 0.03 |
| CC1=C(O)N(C)C1(C)C | 2.61 ± 0.03 |
| C=C(C)C(C)=C=O.CN | 2.98 ± 0.03 |

CNOC(F)(CO)OC

| product | barrier (eV) |
|---|---|
| CNO/C(=C\O)OC.F | 2.27 ± 0.03 |
| C=N.COC(O)(F)CO | 2.42 ± 0.03 |
| CNOC.O=C(F)CO | 2.94 ± 0.03 |
| CF.CNOC(=O)CO | 3.44 ± 0.03 |